Computed reactions and their energies (gas phase, electronic energies; reactants and products apart; machine-learned potential, ±0.6 kcal/mol)

C=COC(N)(Br)C#COC
  COC(=C=C(N)Br)CC=O   ΔE = -27.9 kcal/mol  ([3,3] sigmatropic shift)
  CC=O.COC#CC(=N)Br   ΔE = 0.7 kcal/mol  (loss of acetaldehyde)
  C=C=O.COC=C=C(N)Br   ΔE = -3.1 kcal/mol  (loss of ketene)
  C=CO.COC#CC(=N)Br   ΔE = 10.0 kcal/mol


CNC(OCF)SNS
  CNC=S=NS.OCF   ΔE = 26.8 kcal/mol
  CNC(OCF)[NH+]([S-])S   ΔE = 16.1 kcal/mol  ([1,2] shift of a group)


CN1C=C1C(=O)Cl
  C/N=C/C(Cl)=C=O   ΔE = -43.1 kcal/mol
  C/N=C\C(Cl)=C=O   ΔE = -40.3 kcal/mol
  CN=C=CCl.[C-]#[O+]   ΔE = -35.1 kcal/mol  (loss of carbon monoxide)
  C=NC=C=C(O)Cl   ΔE = -20.4 kcal/mol
  CC1N=C1C(=O)Cl   ΔE = -37.3 kcal/mol  ([1,3] shift of a group)


C=C(N=O)C(N)C(=S)Cl
  NC(C(=S)Cl)C1=NOC1   ΔE = -0.7 kcal/mol  (ring closure (ring of 4))
  C=C=NOS/C(Cl)=C/N   ΔE = 13.9 kcal/mol  ([3,3] sigmatropic shift)
  C=C(N=O)C(N)=C=S.Cl   ΔE = 18.6 kcal/mol  (loss of hydrogen chloride)


C#CC(O)O.C/C=C(\S)CBr
  C=CC(S)(CBr)C(=C)C(O)O   ΔE = -33.0 kcal/mol  (addition)


CB1[C@@H]2[C@@H](C)[C@H]12.O=c1[nH]c(F)no1
  CB([C@@H]1C[C@H]1C)n1c(F)noc1=O   ΔE = -61.2 kcal/mol


C[C@@H]1C[C@@]12SNCC2=S
  C=CCC1=C(S)CNS1   ΔE = -1.0 kcal/mol
  C[C@@H]1C[C@@]12SNC=C2S   ΔE = 6.4 kcal/mol  ([1,3] hydrogen shift)


C/N=C1/CC1Cl.O=C1O/C1=C/S
  C/N=C1/CC1Cl.O=C1OC1C=S   ΔE = -9.7 kcal/mol  (hydrogen shift, carried by another molecule)
  C/N=C(/CCCl)S/C=C1/OC1=O   ΔE = -48.0 kcal/mol